Isomers by computed energy, kcal/mol (gas phase, no zero-point energy; best shapes found; from a machine-learned potential)

N=C1C=NC(O)C1  0.0
C=C(N)[C]NC=O  42.7 ± 0.5
C=C(N)[C]/N=C\O  51.2 ± 0.5
NC1=C=NC(O)C1  56.5 ± 0.5
NC1(O)C#[N+][CH-]C1  70.5 ± 2.1

C#CC/C=C(\C=O)CO  0.0
OCC1=CC=C=COC1  14.2 ± 0.4
C=C(CO)C1C=C1C=O  18.2 ± 0.4
OCC1C=CC#COC1  34.3 ± 0.4

C=C[C@@H](F)[C@H](N)C(C)=O  0.0
C=C(CF)C(N)C(C)=O  0.2 ± 0.6
CC(=O)C(N)C1(F)CC1  5.8 ± 0.6
C/C(O)=C(\N)C1(F)CC1  15.1 ± 0.6

Cl[SiH]1CCC1  0.0
C=CC[SiH2]Cl  6.0 ± 0.4
Cl[SiH2]C1CC1  11.5 ± 0.3
CC/C=[SiH]/Cl  28.3 ± 0.3
[SiH2]=CCCCl  63.0 ± 0.3